Calculated reactions (gas phase, no zero-point energy; relative to separate molecules; closed-shell steps only; from a machine-learned potential)

Reactions of C=C1CCC=C1C(S)Br

| product | barrier (kcal/mol) |
|---|---|
| Br.C=C1CCC=C1C=S | 31.9 ± 0.6 |
| CC1(Br)CCC=C1C=S | 39.2 ± 2.1 |
| Br.C=C1CC=C/C1=C\S | 44.9 ± 0.6 |
| C=C1CCC[C@@]12S[C@@H]2Br | 50.3 ± 2.1 |
| CC1=C(C(S)Br)C=CC1 | 75.7 ± 0.6 |


Reactions of CN1NCC1S.OC/N=C\Br

| product | barrier (kcal/mol) |
|---|---|
| CN1NCC1[SH+]/C=N\CO.[Br-] | 30.7 ± 0.8 |


Reactions of CN(Cl)[C@H]1C[C@H](C)C1

| product | barrier (kcal/mol) |
|---|---|
| C=N[C@H]1C[C@H](C)C1.Cl | 51.9 ± 0.6 |
| CN=C1CC(C)C1.Cl | 53.0 ± 2.1 |


Reactions of COC(=S)CBr.ClC(Br)C1CC1

| product | barrier (kcal/mol) |
|---|---|
| CO[C@@](S)(CBr)[C@](Cl)(Br)C1CC1 | 73.3 ± 0.8 |